Calculated relative energies of isomers, kcal/mol (gas phase, no zero-point energy; best shapes found; ±0.6 kcal/mol)

isomer,energy
CCC(=O)SCN=C(C)C,0.0
C/C=C1\OC(C)(C)NCS1,5.9
C=NC(C)(C)OC(=S)CC,13.3

isomer,energy
CC(C)[CH+]c1ccccc1,0.0
C[C@H]1CC2=C[CH+]C=C[C@@H]2C1,0.7
C[C+](C)Cc1ccccc1,2.1
C[C@H]1[C@H](C)C12C=C[CH+]C=C2,3.4
C[C@H]1C[C@H]1C1=C[CH+]C=CC1,18.9
C[CH+]CCc1ccccc1,19.2

isomer,energy
CC1=CCC(O)P1C,0.0
C=C1C(C)OCP1C,8.7
C/C=C(/C)P(C)C=O,9.5
C/P=C(\C)C(C)C=O,10.4
C=C[C@]1(C)[C@H](O)P1C,21.9

isomer,energy
C/N=C/C=C=C/C=C\N,0.0
C#CC(/C=C\N)=C\NC,4.0
C#CC(/C=C\N)/C=N/C,8.4
C=C1[C@H](C=N)[C@H]1/C=N/C,10.1
C=C1[C@H](/C=N/C)[C@@H]1C=N,12.5
C#C[C@H]1[C@H](CN)[C@@H]1N=C,21.5